[R]C=CC(=O)OC with hydrogen fluoride (addition): computed barriers for 10 substituents R (electronic energies, gas phase; relative to separate molecules; lowest routes found; ±3 kJ/mol)

R = amino: COC(=O)/C=C/N.F → COC(O)(F)/C=C/N

barrier, kJ/mol
COC(=O)/C=C/c1cccs1.F → COC(O)(F)/C=C/c1cccs1: 132
COC(=O)/C=C/N.F → COC(O)(F)/C=C/N: 133
COC(=O)/C=C/C(C)(C)C.F → COC(O)(F)/C=C/C(C)(C)C: 133
COC(=O)/C=C/NC(C)=O.F → COC(O)(F)/C=C/NC(C)=O: 136
C=CC(=O)OC.F → C=CC(O)(F)OC: 137
COC(=O)/C=C/OC(F)(F)F.F → COC(O)(F)/C=C/OC(F)(F)F: 138
COC(=O)/C=C/C1CCC1.F → COC(O)(F)/C=C/C1CCC1: 139
COC(=O)/C=C/c1ccco1.F → COC(O)(F)/C=C/c1ccco1: 140
COC(=O)/C=C/SC.F → COC(O)(F)/C=C/SC: 140
COC(=O)/C=C/C(=O)OC.F → COC(=O)/C=C/C(O)(F)OC: 143